Easiest reactions found, calculated (gas phase, no zero-point energy; products apart; machine-learned potential)

Reactions of CSC1=C(F)NSC1

| product | barrier (kJ/mol) | reaction energy (kJ/mol) | kind |
|---|---|---|---|
| C/[S+]=C(\C[S-])C(=N)F | 173 ± 9 | 140 ± 9 | ring opening |
| C=C(SC)/C(F)=[NH+]/[S-] | 215 ± 9 | 53 ± 2 | ring opening |
| CSC1=C(F)N=[SH]C1 | 259 ± 2 | 114 ± 2 | [1,2] hydrogen shift |
| C/[S+]=C1\CS[N-]C1F | 291 ± 9 | 137 ± 9 | [1,2] hydrogen shift |
| CSC1=C=NSC1.F | 361 ± 3 | 239 ± 2 | loss of hydrogen fluoride |